Calculated reactions, lowest barriers found (gas phase, no zero-point energy; products apart)

Reactions of CC/C(C#CCSC)=C\P
- C=C=C/C(=C/P)CC.C=S: barrier 186 ± 3 kJ/mol   energy change +118 ± 3 kJ/mol
- C=C=C(SC)/C(=C/P)CC: barrier 258 ± 9 kJ/mol   energy change -6 ± 3 kJ/mol
- CCC(C#CCSC)C=P: barrier 264 ± 3 kJ/mol   energy change +15 ± 3 kJ/mol

---

Reactions of N#C[C@H](O)[C@H]1O[C@@H]1O
- N#C[C@H](O)[C@@H](O)C=O: barrier 151 ± 2 kJ/mol   energy change -80 ± 2 kJ/mol
- N#CC(O)COC=O: barrier 259 ± 9 kJ/mol   energy change -118 ± 2 kJ/mol
- N#CC(O)CC(=O)O: barrier 268 ± 9 kJ/mol   energy change -189 ± 2 kJ/mol

---

Reactions of O[C@@]12C[C@]1(/N=C(\F)Cl)C2
- O=C1CC(=[NH+][C-](F)Cl)C1: barrier 108 ± 3 kJ/mol   energy change +17 ± 3 kJ/mol
- F.O=C1CC(=N[C]Cl)C1: barrier 147 ± 3 kJ/mol   energy change +19 ± 3 kJ/mol
- OC1=C/C(=N\C(F)Cl)C1: barrier 174 ± 3 kJ/mol   energy change -138 ± 3 kJ/mol
- CC1(/N=C(\F)Cl)CC1=O: barrier 301 ± 3 kJ/mol   energy change -77 ± 3 kJ/mol

---

Reactions of C[C@](CO)([C@H](O)Cl)N1C[C@H]1Cl
- C[C@@](C=O)(CO)N1C[C@H]1Cl.Cl: barrier 130 ± 3 kJ/mol   energy change +45 ± 3 kJ/mol
- C[C@@H](CO)N1C[C@H]1Cl.O=CCl: barrier 378 ± 3 kJ/mol   energy change +43 ± 3 kJ/mol
- C=O.C[C@H]([C@H](O)Cl)N1C[C@H]1Cl: barrier 412 ± 3 kJ/mol   energy change +73 ± 3 kJ/mol